Computed reactions, easiest found (gas phase, electronic energies; reactants and products apart; from a machine-learned potential)

reactant: C=C/N=C\C=C\C(C)C
product: CC(C)C1C=CN=CC1
barrier: 127 ± 3 kJ/mol
reaction energy: -71 ± 3 kJ/mol

reactant: C=C/N=C\C=C\C(C)C
product: CC(C)[C@@H]1[C@H]2CC=N[C@H]21
barrier: 228 ± 9 kJ/mol
reaction energy: -42 ± 3 kJ/mol


reactant: C=NC/C=C(/C)N
product: C=CC(C)=N.C=N
barrier: 182 ± 2 kJ/mol
reaction energy: 76 ± 2 kJ/mol

reactant: C=NC/C=C(/C)N
product: CC(=N)C1CN1C
barrier: 192 ± 3 kJ/mol
reaction energy: 44 ± 2 kJ/mol

reactant: C=NC/C=C(/C)N
product: CC(=N)C1CNC1
barrier: 206 ± 2 kJ/mol
reaction energy: 29 ± 2 kJ/mol

reactant: C=NC/C=C(/C)N
product: C=N/C=C\C(C)=N.[H][H]
barrier: 279 ± 2 kJ/mol
reaction energy: 127 ± 2 kJ/mol


reactant: CB1NS1.O=C1N=C1Cl
product: CB1S[NH+]1C1(Cl)N=C1[O-]
barrier: 23 ± 3 kJ/mol
reaction energy: -8 ± 3 kJ/mol

reactant: CB1NS1.O=C1N=C1Cl
product: C[B-]12S[NH+]1C(=O)N=C2Cl
barrier: 48 ± 3 kJ/mol
reaction energy: -286 ± 3 kJ/mol